Calculated reactions, lowest barriers found (gas phase, electronic energies; products apart, ions in contact; closed-shell steps only; machine-learned potential)

# CN1[C@H]2O[C@H]2C[C@]1(Cl)Br
1. Br.CN1C(Cl)=C[C@@H]2O[C@@H]21; barrier 85 ± 3 kJ/mol, ΔE 71 ± 3 kJ/mol  (loss of hydrogen bromide)
2. CN1C(Br)=C[C@@H]2O[C@@H]21.Cl; barrier 136 ± 3 kJ/mol, ΔE 68 ± 3 kJ/mol  (loss of hydrogen chloride)
3. CN1CC(=O)CC1(Cl)Br; barrier 142 ± 3 kJ/mol, ΔE -110 ± 3 kJ/mol
4. CN1C=C(O)CC1(Cl)Br; barrier 232 ± 3 kJ/mol, ΔE -51 ± 3 kJ/mol
5. CN1[C@@H](C=O)C[C@]1(Cl)Br; barrier 241 ± 3 kJ/mol, ΔE -12 ± 3 kJ/mol
6. CN1C(Cl)=C[C@H](O)[C@H]1Br; barrier 250 ± 3 kJ/mol, ΔE -64 ± 3 kJ/mol
7. CN1C(=O)CCC1(Cl)Br; barrier 261 ± 9 kJ/mol, ΔE -192 ± 3 kJ/mol

---

# N#C[C@H]1CC[C@@H](N)O1
1. N#CC(O)CCC=N; barrier 214 ± 2 kJ/mol, ΔE 38 ± 2 kJ/mol
2. N#CC(O)C/C=C\N; barrier 233 ± 2 kJ/mol, ΔE 46 ± 2 kJ/mol
3. N.N#CC1CC=CO1; barrier 299 ± 2 kJ/mol, ΔE 94 ± 2 kJ/mol  (loss of ammonia)
4. N=C1N[C@@H]2CC[C@H]1O2; barrier 320 ± 2 kJ/mol, ΔE 15 ± 2 kJ/mol
5. N#C/C=C\CC(N)O; barrier 386 ± 2 kJ/mol, ΔE 25 ± 2 kJ/mol
6. C=CC(N)OC=C=N; barrier 389 ± 2 kJ/mol, ΔE 214 ± 2 kJ/mol

---

# OCN1CNC1Br
1. OC/N=C/NCBr; barrier 165 ± 2 kJ/mol, ΔE -70 ± 2 kJ/mol
2. C=[N+](C=N)CO.[Br-]; barrier 199 ± 2 kJ/mol, ΔE 63 ± 2 kJ/mol  (loss of bromide)
3. N=CN(CO)CBr; barrier 216 ± 2 kJ/mol, ΔE -85 ± 2 kJ/mol
4. C1=NCN1.OCBr; barrier 217 ± 3 kJ/mol, ΔE 91 ± 2 kJ/mol
5. BrC1NCN1.C=O; barrier 218 ± 2 kJ/mol, ΔE 91 ± 2 kJ/mol  (loss of formaldehyde)
6. OC[NH+]1C=NC1.[Br-]; barrier 316 ± 2 kJ/mol, ΔE 140 ± 2 kJ/mol  (loss of bromide)

---

# C#C[C@]1(C)C[C@@H]1C=C
1. CC1=C=CCC=CC1; barrier 102 ± 1 kJ/mol, ΔE -39 ± 1 kJ/mol  ([3,3] sigmatropic shift)
2. C=C=CCC(C)=C=C; barrier 210 ± 1 kJ/mol, ΔE 22 ± 1 kJ/mol
3. C#C/C(C)=C\C=C/C; barrier 226 ± 8 kJ/mol, ΔE -55 ± 1 kJ/mol
4. C#CC(=C)C/C=C/C; barrier 243 ± 2 kJ/mol, ΔE -27 ± 1 kJ/mol

---

# CC(C)=C(Cl)CC=N
1. C=C(C)[C@]1(Cl)C[C@@H]1N; barrier 186 ± 2 kJ/mol, ΔE 58 ± 2 kJ/mol
2. C#N.C=C(Cl)C(C)C; barrier 188 ± 2 kJ/mol, ΔE 43 ± 2 kJ/mol  (loss of hydrogen cyanide)
3. CC(C)=C=CC=N.Cl; barrier 275 ± 2 kJ/mol, ΔE 109 ± 2 kJ/mol  (loss of hydrogen chloride)
4. CC1(C)C=CC=[NH+]1.[Cl-]; barrier 322 ± 3 kJ/mol, ΔE 49 ± 3 kJ/mol  (loss of chloride)
5. C/C(Cl)=C(\C)CC=N; barrier 364 ± 2 kJ/mol, ΔE -3 ± 2 kJ/mol
6. CC(C)C1(Cl)CC=N1; barrier 395 ± 2 kJ/mol, ΔE 32 ± 2 kJ/mol
7. C#N.CC(C)=C(C)Cl; barrier 415 ± 3 kJ/mol, ΔE 33 ± 2 kJ/mol  (loss of hydrogen cyanide)

---

# FC(Cl)=C=C1CN=CC1=S
1. FC(Cl)=C=C1C=[NH+]C=C1[S-]; barrier 246 ± 9 kJ/mol, ΔE 49 ± 9 kJ/mol  ([1,2] hydrogen shift)
2. Cl.FC#CC1=CN=CC1=S; barrier 275 ± 3 kJ/mol, ΔE 125 ± 3 kJ/mol  (loss of hydrogen chloride)
3. F/C(Cl)=C/C1=CN=CC1=S; barrier 315 ± 3 kJ/mol, ΔE -71 ± 3 kJ/mol  ([1,3] hydrogen shift)
4. F/C(Cl)=C\C1=CN=CC1=S; barrier 322 ± 3 kJ/mol, ΔE -73 ± 3 kJ/mol  ([1,3] hydrogen shift)
5. FC(Cl)=C=C1CN=C=C1S; barrier 327 ± 9 kJ/mol, ΔE 246 ± 9 kJ/mol  ([1,3] hydrogen shift)
6. FC(Cl)=C=C1C=NC=C1S; barrier 331 ± 3 kJ/mol, ΔE 13 ± 3 kJ/mol  ([1,5] hydrogen shift)